Isomers, calculated energies in kcal/mol (electronic energies, gas phase; best shapes found; machine-learned potential)

| isomer | energy |
|---|---|
| CN(C)C/C(=N\O)P(C)C | 0.0 |
| CN(C)C/C(=N/O)P(C)C | 2.5 ± 0.7 |
| CN(C)CC(N=O)P(C)C | 16.3 ± 0.7 |

| isomer | energy |
|---|---|
| COC(=O)C[BH-]1C[S+]1O | 0.0 |
| COC(=O)CBS(C)=O | 20.1 ± 0.6 |
| COC(=O)CBC[SH]=O | 25.5 ± 0.6 |
| CO/C(O)=C/BS(C)=O | 29.8 ± 0.6 |
| COC(=O)C[B-]#S(C)=[OH+] | 67.9 ± 0.6 |

| isomer | energy |
|---|---|
| CP(C)C/C([SiH3])=N/O | 0.0 |
| CP(C)CC[SiH2]N=O | 12.5 ± 2.1 |
| CP(C)CC([SiH3])N=O | 18.1 ± 0.6 |
| CP1(C)=CC([SiH3])NO1 | 19.8 ± 0.6 |
| CP(C)CC1[SiH2][NH+]1[O-] | 40.3 ± 0.6 |

| isomer | energy |
|---|---|
| CCOC=C=N/C=C(\C)O | 0.0 |
| CCOC(C)=C=N/C=C/O | 1.8 ± 0.7 |
| CCOC#C/N=C\C(C)O | 17.9 ± 0.7 |
| CCOC#CN[C]C(C)O | 56.8 ± 0.7 |

| isomer | energy |
|---|---|
| O=NC1=NCC(O)CC1 | 0.0 |
| O=N[C@]12CC[C@H](CN1)O2 | 3.5 ± 0.6 |
| C/N=C(\CCC=O)N=O | 13.4 ± 0.6 |
| CC/C(N=O)=N\CC=O | 14.4 ± 0.6 |
| C=NC(CCC=O)N=O | 16.2 ± 0.6 |

| isomer | energy |
|---|---|
| CC#CBC[N+](=O)[O-] | 0.0 |
| CC#CBCON=O | 5.0 ± 0.6 |
| CC#CB/C=[N+](/[O-])O | 5.8 ± 0.6 |